Calculated start, saddle point and product (gas phase, no zero-point energy; from a machine-learned potential, ±0.7 kcal/mol)

CCOC1(Br)CNON1 → Br.CCOC1=NONC1 (loss of hydrogen bromide)

Start (Å)
C -1.89 0.23 -2.13
C -1.30 0.67 -0.82
O -0.02 0.03 -0.70
C 0.66 0.23 0.45
Br 1.21 2.15 0.65
C 1.89 -0.70 0.47
N 1.82 -1.36 1.76
O 0.41 -1.40 2.00
N -0.09 -0.10 1.66
H -2.87 0.68 -2.27
H -1.25 0.53 -2.96
H -2.01 -0.86 -2.15
H -1.92 0.37 0.03
H -1.16 1.75 -0.78
H 2.83 -0.17 0.35
H 1.75 -1.43 -0.32
H 2.19 -0.74 2.48
H 0.22 0.52 2.41

Saddle point (Å), 13.1 kcal/mol above the start
C -1.68 0.92 -2.16
C -1.19 0.79 -0.75
O 0.00 -0.07 -0.79
C 0.42 -0.58 0.29
Br 1.20 2.07 1.56
C 1.71 -1.33 0.42
N 1.95 -1.24 1.85
O 0.61 -1.32 2.37
N -0.22 -0.59 1.46
H -2.54 1.59 -2.17
H -0.91 1.34 -2.80
H -1.99 -0.04 -2.56
H -1.91 0.30 -0.10
H -0.85 1.72 -0.30
H 2.49 -0.85 -0.15
H 1.58 -2.37 0.11
H 2.21 -0.27 2.04
H -0.42 0.35 1.84

Product (Å), -0.3 kcal/mol from the start
C -1.38 1.15 -2.18
C -0.89 0.85 -0.79
O 0.04 -0.25 -0.90
C 0.55 -0.67 0.25
Br -1.45 2.41 2.64
C 1.49 -1.84 0.30
N 2.06 -1.68 1.63
O 1.03 -0.97 2.34
N 0.31 -0.18 1.40
H -2.08 1.98 -2.15
H -0.55 1.42 -2.83
H -1.89 0.28 -2.61
H -1.70 0.55 -0.12
H -0.37 1.69 -0.34
H 2.25 -1.82 -0.47
H 0.92 -2.77 0.22
H 2.81 -0.99 1.55
H -0.69 1.27 2.20

Bond lengths, start to saddle to product (Å; atoms in order): C4–Br5 2.00, 3.04, 4.38; N9–H18 1.02, 1.04, 1.93; Br5–H18 2.60, 2.38, 1.44